Calculated start, saddle point and product (gas phase, no zero-point energy; ±0.8 kcal/mol)

C[C@@H]1C[C@H]1CC#CF → C[C@H]1C[C@H]2CC2=C1F

Start (Å)
C 0.61 -0.16 -2.27
C 0.42 0.15 -0.81
C 1.02 -0.76 0.23
C -0.47 -0.71 0.02
C -1.39 -0.12 1.08
C -0.82 1.02 1.79
C -0.33 1.96 2.36
F 0.17 2.96 2.98
H 0.61 -1.24 -2.44
H 1.55 0.24 -2.64
H -0.20 0.26 -2.87
H 0.42 1.20 -0.55
H 1.55 -1.63 -0.11
H 1.41 -0.30 1.13
H -0.90 -1.57 -0.48
H -1.64 -0.89 1.81
H -2.32 0.19 0.61

Saddle point (Å), 68.0 kcal/mol above the start
C 1.43 0.72 -1.87
C 0.35 0.45 -0.87
C 0.36 -0.85 -0.12
C -0.99 -1.22 0.36
C -1.36 -0.79 1.75
C -1.04 0.65 1.74
C -0.43 1.59 1.23
F -0.01 2.80 1.14
H 1.28 0.16 -2.80
H 2.41 0.43 -1.47
H 1.46 1.77 -2.13
H -0.63 0.86 -1.11
H 0.69 -1.62 -0.83
H 1.10 -0.84 0.69
H -1.77 -1.27 -0.38
H -0.76 -1.29 2.51
H -2.41 -0.97 1.97

Product (Å), -11.1 kcal/mol from the start
C 1.60 1.00 -1.21
C 0.19 0.53 -0.90
C 0.08 -0.95 -0.47
C -1.18 -0.97 0.39
C -1.25 -0.79 1.90
C -1.25 0.38 0.99
C -0.40 1.18 0.34
F 0.07 2.36 0.75
H 2.00 0.47 -2.07
H 2.26 0.82 -0.36
H 1.62 2.07 -1.43
H -0.45 0.71 -1.77
H 0.05 -1.65 -1.31
H 0.96 -1.20 0.14
H -2.09 -1.36 -0.06
H -0.36 -0.92 2.50
H -2.17 -1.09 2.38

Changing bonds at start, saddle and product (Å; atoms numbered as listed): C2–C4 1.50, 2.47, 2.41; C2–C7 3.73, 2.52, 1.52; C4–C6 2.50, 2.32, 1.49


CS[C@H]1CC[C@@H]1OC(F)(F)F → CSC1C=CC1.OC(F)(F)F

Start (Å)
C 1.48 -0.12 -0.85
C 0.60 -1.26 -1.41
C -0.33 -1.06 -0.22
C 0.26 0.35 -0.03
O -1.70 -1.20 -0.58
C -2.61 -1.02 0.39
F -3.80 -1.32 -0.09
F -2.64 0.24 0.83
F -2.38 -1.80 1.46
S 0.50 0.88 1.66
C 1.39 2.41 1.32
H 1.90 0.58 -1.57
H 2.27 -0.49 -0.20
H 1.05 -2.25 -1.54
H 0.09 -0.96 -2.33
H -0.10 -1.72 0.62
H -0.34 1.08 -0.58
H 1.72 2.81 2.28
H 2.27 2.22 0.71
H 0.75 3.14 0.84

Saddle point (Å), 65.6 kcal/mol above the start
C 1.30 -0.07 -0.75
C 0.69 -1.47 -0.91
C -0.02 -1.36 0.30
C 0.39 0.07 0.51
O -1.89 -1.19 -0.87
C -2.79 -0.28 -0.92
F -3.58 -0.34 -2.01
F -2.28 1.00 -0.93
F -3.62 -0.30 0.15
S 1.23 0.22 2.10
C 1.86 1.89 1.87
H 1.11 0.63 -1.55
H 2.36 -0.08 -0.48
H 1.08 -2.36 -1.39
H -0.44 -1.27 -1.32
H -0.56 -2.05 0.93
H -0.43 0.79 0.44
H 2.36 2.16 2.79
H 2.57 1.92 1.05
H 1.04 2.58 1.69

Product (Å), 15.2 kcal/mol from the start
C 1.35 -0.25 -0.45
C 0.86 -1.68 -0.47
C 0.07 -1.54 0.61
C 0.42 -0.08 0.80
O -1.93 -1.20 -1.95
C -2.52 -0.04 -1.66
F -3.46 0.20 -2.55
F -1.65 0.99 -1.69
F -3.07 -0.02 -0.45
S 1.23 0.26 2.37
C 1.61 2.00 2.09
H 1.08 0.37 -1.31
H 2.41 -0.13 -0.22
H 1.08 -2.51 -1.12
H -1.23 -1.36 -1.30
H -0.57 -2.20 1.17
H -0.40 0.62 0.66
H 2.16 2.35 2.96
H 2.23 2.12 1.21
H 0.70 2.58 1.99

Bond lengths, start to saddle to product (Å; atoms in order): C2–H15 1.09, 1.23, 2.27; C3–O5 1.43, 2.21, 3.27; O5–H15 2.52, 1.51, 0.97